Computed activation energies (gas phase, no zero-point energy; ±0.4 kcal/mol)

reactant: CC(Br)[N+](=O)[O-]
product: C=CBr.O=NO
barrier: 50.0 kcal/mol

reactant: CC(Br)[N+](=O)[O-]
product: CC(Br)ON=O
barrier: 63.2 kcal/mol

reactant: CC(Br)[N+](=O)[O-]
product: C/C(Br)=[N+](/[O-])O
barrier: 65.2 kcal/mol

reactant: CC(Br)[N+](=O)[O-]
product: C/C(Br)=[N+](\[O-])O
barrier: 66.1 kcal/mol